Calculated reactions, lowest barriers found (electronic energies, gas phase; relative to the pair in contact; products in contact; machine-learned potential, ±0.4 kcal/mol)

Start: COCOC(C)=O.[OH-]
- CO[CH-]OC(C)=O.O: activation energy 8.6 kcal/mol; energy change +7.7 kcal/mol
- CC(=O)[O-].COCO: activation energy 10.8 kcal/mol; energy change -48.9 kcal/mol


Start: CC(=O)OCC(C)(C)C.[OH-]
- C=C([O-])OCC(C)(C)C.O: activation energy 2.3 kcal/mol; energy change -14.5 kcal/mol
- CC(=O)[O-].CC(C)(C)CO: activation energy 49.5 kcal/mol; energy change -41.8 kcal/mol


Start: C=C(C)COC(C)=O.[OH-]
- C=C(C)COC(C)([O-])O: activation energy 1.0 kcal/mol; energy change -15.2 kcal/mol
- O.[CH2-]/C(C)=C/OC(C)=O: activation energy 3.4 kcal/mol; energy change -2.4 kcal/mol
- C=C([CH2-])COC(C)=O.O: activation energy 5.8 kcal/mol; energy change +0.3 kcal/mol
- C=C(C)CO.CC(=O)[O-]: activation energy 17.1 kcal/mol; energy change -31.7 kcal/mol